Loss of water, calculated barrier and reaction energy (gas phase, electronic energies; products apart; closed-shell steps only)

barrier, reaction energy in kJ/mol
C#CC/C(CO)=N/O → C#CCC(=C)N=O.O: 207 ± 2, 103 ± 2
CN(C)C/C=[NH+]/[BH2-]O → BNC1CN(C)C1.O: 226 ± 2, 75 ± 2
COCC/C=N/O → COCCC#N.O: 254 ± 2, -136 ± 2
COC/C=N/O → COCC#N.O: 254 ± 2, -125 ± 2
CC(C)=C/C=N/O → CC(C)=CC#N.O: 257 ± 2, -133 ± 2
CC(C)(O)C#COCN → C=C(C)C#COCN.O: 288 ± 3, 50 ± 3
COC(C#N)CO → C=C(C#N)OC.O: 290 ± 2, 34 ± 2
C/C(F)=C(\Br)CCO → C=C/C(Br)=C(/C)F.O: 291 ± 2, 41 ± 2
CC(O)C1(C)CCC1 → C=CC1(C)CCC1.O: 292 ± 1, 65 ± 1
CC(C)(O)C(=O)C(=O)OCCl → C=C(C)C(=O)C(=O)OCCl.O: 298 ± 3, 57 ± 3
C[C@]1(CN)O[C@@]1(C)O → C=C1OC1(C)CN.O: 346 ± 2, 141 ± 2